Calculated reactions, lowest barriers found (gas phase, no zero-point energy; products apart; closed-shell steps only; from a machine-learned potential)

# C[C@H]1NCO[C@]1(S)C#CCl

| product | barrier (kcal/mol) | reaction energy (kcal/mol) |
|---|---|---|
| CC(NCO)C(=S)C#CCl | 33.5 ± 0.7 | 3.6 ± 0.7 |
| CC(NCS)C(=O)C#CCl | 48.0 ± 0.7 | -1.1 ± 0.7 |
| C#CCl.CC1NCOC1=S | 71.9 ± 0.7 | 8.8 ± 0.7 |

* * *

# CC(C)(C)C([SiH3])ON

| product | barrier (kcal/mol) | reaction energy (kcal/mol) |
|---|---|---|
| CC(C)(C)C([SiH3])[NH2+][O-] | 53.0 ± 2.1 | 12.4 ± 0.6 |
| CC(C)(C)C[SiH2]ON | 55.9 ± 0.6 | -41.0 ± 0.6 |
| CC(C)(C)C(=O)[SiH3].N | 64.1 ± 0.6 | -34.6 ± 0.6 |